Easiest reactions found, calculated (gas phase, electronic energies; products apart; closed-shell steps only; ±0.5 kcal/mol)

CNN(C)C(C)=N

| product | barrier (kcal/mol) | reaction energy (kcal/mol) |
|---|---|---|
| C/N=C(/C)N.C=N | 53.8 | -3.5 |
| C=NC(C)=N.CN | 72.3 | 1.7 |
| C=C=N.CNNC | 75.6 | 41.1 |